[R]CCBr with fluoride (loss of bromide): computed barriers against R (electronic energies, gas phase; relative to the pair in contact; products in contact; lowest routes found; ±0.6 kcal/mol)

R = 4-nitrophenyl: O=[N+]([O-])c1ccc(CCBr)cc1.[F-] → C=Cc1ccc([N+](=O)[O-])cc1.F.[Br-]

barrier, reaction energy (kcal/mol)
acetyl: 2, -33
2-furyl: 3, -22
H: 4, -20
4-methylphenyl: 5, -18
dimethylamino: 7, -29
4-nitrophenyl: 12, -30
tert-butyl: 15, -33
4-methoxyphenyl: 16, -28